Ring closure (ring of 5): 6 computed examples (gas phase, electronic energies; closed-shell steps only)

reaction energy in kcal/mol
C#CNC(=C=CBr)C=C=C>>C=C=CC1=[NH+][C-]=C/C1=C/Br  -7 ± 1
CCNCC(=S)C(C)=C(C)C>>CC[NH+]1CC([S-])=C(C)C1(C)C  6 ± 1
C=C(CN=C=O)NCC>>CC/[NH+]=C1\CN=C([O-])C1  28 ± 1
CC(=N)C#C/C=N\C=C\CS>>CC([NH-])=C=C1C=[N+]=CC1CS  24 ± 2
C/C(=C/N)C1=CC1N>>CC1=C2[CH-][C@@H]2[NH2+][C@H]1N  60 ± 1
NOC/C(=C\Cl)N=O>>[O-]/N=C1/CO[NH2+]C1Cl  22 ± 1